Easiest reactions found, calculated (electronic energies, gas phase; relative to separate molecules; products apart, ions in contact; closed-shell steps only; from a machine-learned potential)

CB(C)C1=NNO1
* CB(C)C(=O)N=N, ΔE = -133 ± 2 kJ/mol; Ea = 83 ± 2 kJ/mol  (ring opening)
* CB(C)[N+]1=[C-]ON1, ΔE = 46 ± 2 kJ/mol; Ea = 136 ± 2 kJ/mol  ([1,2] shift of a group)
* CB(C)C#[N+]N[O-], ΔE = 120 ± 2 kJ/mol; Ea = 164 ± 2 kJ/mol  (ring opening)
* C[B-](C)=C1[NH+]=NO1, ΔE = 18 ± 2 kJ/mol; Ea = 184 ± 2 kJ/mol  ([1,2] hydrogen shift)


CN1COC(O)=C1CO
* C=C1C(=O)OCN1C.O, ΔE = -81 ± 3 kJ/mol; Ea = 110 ± 3 kJ/mol  (loss of water)
* CN1COC(=O)C1CO, ΔE = -113 ± 3 kJ/mol; Ea = 158 ± 3 kJ/mol
* CN(CO)C(=C=O)CO, ΔE = 30 ± 3 kJ/mol; Ea = 218 ± 3 kJ/mol
* C[N+]1=COC(O)[C-]1CO, ΔE = 84 ± 3 kJ/mol; Ea = 265 ± 3 kJ/mol  (hydrogen shift)


CCCC(C)=C=C(O)F
* CCC/C(C)=C\C(=O)F, ΔE = -180 ± 3 kJ/mol; Ea = 168 ± 3 kJ/mol  ([1,3] hydrogen shift)
* CCC/C(C)=C/C(=O)F, ΔE = -177 ± 3 kJ/mol; Ea = 172 ± 3 kJ/mol  ([1,3] hydrogen shift)
* CCCC(C)=C=C=O.F, ΔE = 8 ± 3 kJ/mol; Ea = 181 ± 3 kJ/mol  (loss of hydrogen fluoride)
* CC#CC(=O)F.CCC, ΔE = -4 ± 3 kJ/mol; Ea = 302 ± 3 kJ/mol


C=C[C@@](C)(CC)N[C@H](C)CC
* C/C=C(/C)NC(C)CC.C=C, ΔE = 72 ± 3 kJ/mol; Ea = 239 ± 3 kJ/mol  (loss of ethylene)
* C=CC(C)(CC)/N=C/C.CC, ΔE = 55 ± 3 kJ/mol; Ea = 413 ± 3 kJ/mol  (loss of ethane)


C/N=C/[C@@H]1CC=CC[C@@H]1C
* CN/C=C1/CC=CCC1C, ΔE = 21 ± 3 kJ/mol; Ea = 299 ± 3 kJ/mol  ([1,3] hydrogen shift)
* C=CCCC(C=C)/C=N/C, ΔE = 103 ± 3 kJ/mol; Ea = 315 ± 3 kJ/mol


CC/C(S)=C(/C)Br
* CCC(=S)C(C)Br, ΔE = -9 ± 2 kJ/mol; Ea = 212 ± 2 kJ/mol
* CC[C@@H]1S[C@]1(C)Br, ΔE = -5 ± 2 kJ/mol; Ea = 215 ± 9 kJ/mol
* Br.C=C=C(S)CC, ΔE = 144 ± 2 kJ/mol; Ea = 265 ± 2 kJ/mol  (loss of hydrogen bromide)
* CC.CC(Br)=C=S, ΔE = 119 ± 2 kJ/mol; Ea = 316 ± 2 kJ/mol  (loss of ethane)
* CC=C=C(C)Br.S, ΔE = 142 ± 2 kJ/mol; Ea = 352 ± 2 kJ/mol  (loss of hydrogen sulfide)
* CC/C(S)=C\CBr, ΔE = 7 ± 2 kJ/mol; Ea = 355 ± 2 kJ/mol


OCCPS
* C=CO.PS, ΔE = 99 ± 1 kJ/mol; Ea = 255 ± 2 kJ/mol
* OCCP=S.[H][H], ΔE = 106 ± 1 kJ/mol; Ea = 266 ± 1 kJ/mol  (loss of hydrogen)
* C=CPS.O, ΔE = 51 ± 1 kJ/mol; Ea = 278 ± 2 kJ/mol  (loss of water)
* OCC=P.S, ΔE = 147 ± 1 kJ/mol; Ea = 293 ± 2 kJ/mol  (loss of hydrogen sulfide)
* C=C.OPS, ΔE = 25 ± 1 kJ/mol; Ea = 293 ± 2 kJ/mol  (loss of ethylene)
* O.SP1CC1, ΔE = 33 ± 2 kJ/mol; Ea = 353 ± 2 kJ/mol  (loss of water)
* O=CCPS.[H][H], ΔE = 102 ± 1 kJ/mol; Ea = 389 ± 2 kJ/mol  (loss of hydrogen)
* C=O.CPS, ΔE = 73 ± 1 kJ/mol; Ea = 391 ± 2 kJ/mol  (loss of formaldehyde)


CC1=CSCC1.CSSCCl
* CSC1(C)C=[S+]CC1.[S-]CCl, ΔE = 186 ± 9 kJ/mol; Ea = 218 ± 9 kJ/mol  (substitution at sulfur)
* CSS[C@@H](Cl)[C@@]1(C)CCSC1, ΔE = -97 ± 3 kJ/mol; Ea = 328 ± 3 kJ/mol  (addition)